Lowest calculated barriers found (gas phase, no zero-point energy; products apart)

**C=C1N2C(=O)C12N=N**
1. C=C1N=C([O-])C1=[N+]=N; barrier 21 ± 2 kcal/mol, energy change 7 ± 2 kcal/mol  (ring opening)
2. C=C=C(N=N)N=C=O; barrier 29 ± 1 kcal/mol, energy change -45 ± 1 kcal/mol
3. C=C1C2C(=O)N12.N#N; barrier 30 ± 1 kcal/mol, energy change -55 ± 1 kcal/mol  (loss of nitrogen)